Easiest reactions found, calculated (gas phase, no zero-point energy; products apart; ±3 kJ/mol)

reaction, reaction energy, barrier (kJ/mol)
C#CC1(O)NC=C1OC>>C#C/C(O)=C(\C=N)OC,-100,98
C#CC1(O)NC=C1OC>>C#C/C(O)=C(/C=N)OC,-109,134
C#CC1(O)NC=C1OC>>C#CC(=O)/C(=C\N)OC,-112,154
C#CC1(O)NC=C1OC>>C#CC1=C(OC)C=N1.O,133,298